Loss of acetylene: 7 computed examples (electronic energies, gas phase; products apart; closed-shell steps only; from a machine-learned potential, ±0.6 kcal/mol)

reaction energy, barrier in kcal/mol
- C#CC(N)(S)C(=C)C → C#C.C=C(C)C(N)=S: 3, 64
- C#CC(CSC)NC → C#C.C/N=C\CSC: 21, 71
- C=C=C(C=C)OC=C → C#C.C=CC(=O)C=C: 8, 58
- C=COC#CO → C#C.O=C=CO: 3, 45
- C#C[C@](O)(OC)[C@H](C)N → C#C.COC(=O)C(C)N: -2, 62
- C=COC/C(O)=C(/F)Cl → C#C.OC/C(O)=C(/F)Cl: 32, 81
- C=CC1NSC=C1Br → BrC1=CNSC1.C#C: 40, 78